Calculated reaction path (gas phase, no zero-point energy; from a machine-learned potential, ±3 kJ/mol)

C/C(Br)=C(\N=O)C(Cl)Br → C=C(Br)/C(=N\O)C(Cl)Br ([1,5] hydrogen shift)

Start (Å)
C 0.49 1.88 -0.46
C 0.40 0.39 -0.57
Br 1.28 -0.29 -2.10
C -0.24 -0.45 0.25
N -1.05 -0.01 1.37
O -0.65 0.99 1.94
C -0.37 -1.92 0.04
Cl -0.02 -2.80 1.53
Br -2.15 -2.35 -0.62
H 0.47 2.32 -1.45
H 1.44 2.16 0.01
H -0.31 2.28 0.15
H 0.31 -2.28 -0.72

Saddle point (Å), 81 kJ/mol above the start
C 0.75 1.74 -0.36
C 0.46 0.40 -0.69
Br 0.47 -0.13 -2.50
C -0.19 -0.43 0.24
N -1.06 0.13 1.09
O -1.05 1.37 1.34
C -0.28 -1.92 0.11
Cl -0.05 -2.70 1.67
Br -1.96 -2.49 -0.70
H 0.94 2.42 -1.17
H 1.38 1.88 0.52
H -0.30 1.91 0.37
H 0.49 -2.28 -0.56

Product (Å), -34 kJ/mol from the start
C 1.30 1.40 -0.34
C 0.40 0.50 -0.73
Br 0.08 0.18 -2.57
C -0.43 -0.31 0.19
N -1.26 0.16 1.04
O -1.42 1.52 1.11
C -0.30 -1.80 0.11
Cl 0.10 -2.51 1.67
Br -1.90 -2.61 -0.63
H 1.88 1.97 -1.06
H 1.49 1.55 0.71
H -0.84 1.93 0.45
H 0.50 -2.07 -0.58

Changing bonds at start, saddle and product (Å; atoms numbered as listed): C1–H12 1.09, 1.29, 2.35; O6–H12 2.23, 1.34, 0.97


CS(=O)[SiH2]CC(F)F → C[S+](O)[SiH-]CC(F)F ([1,3] hydrogen shift)

Start (Å)
Si 0.51 0.17 -0.62
C 0.04 1.60 0.48
S -0.36 -1.59 0.39
C 0.71 -2.82 -0.38
O 0.12 -1.39 1.81
C -1.29 2.21 0.16
F -2.24 1.23 0.04
F -1.24 2.85 -1.04
H 0.01 0.27 -2.01
H 1.97 -0.05 -0.59
H 0.02 1.20 1.50
H 0.80 2.38 0.44
H 0.47 -3.78 0.07
H 0.50 -2.85 -1.45
H 1.75 -2.57 -0.19
H -1.65 2.92 0.90

Saddle point (Å), 148 kJ/mol above the start
Si 1.01 0.28 -0.00
C 0.04 1.83 0.48
S -0.06 -1.52 0.85
C 0.14 -2.65 -0.54
O 1.23 -1.72 1.75
C -1.23 2.07 -0.31
F -2.01 0.95 -0.27
F -0.94 2.31 -1.61
H 0.92 0.19 -1.49
H 1.86 -0.72 1.16
H -0.21 1.78 1.54
H 0.68 2.71 0.34
H 0.07 -3.67 -0.16
H -0.66 -2.45 -1.24
H 1.11 -2.49 -1.01
H -1.83 2.89 0.05

Product (Å), 85 kJ/mol from the start
Si 1.23 0.48 -0.11
C 0.01 1.87 0.40
S 0.05 -1.28 0.76
C 0.24 -2.48 -0.56
O 1.18 -1.83 1.83
C -1.31 1.96 -0.32
F -1.98 0.77 -0.27
F -1.12 2.24 -1.64
H 0.70 0.15 -1.48
H 2.00 -1.35 1.61
H -0.19 1.80 1.47
H 0.52 2.83 0.25
H 0.15 -3.47 -0.13
H -0.58 -2.29 -1.26
H 1.20 -2.34 -1.06
H -1.99 2.72 0.07

Bond lengths, start to saddle to product (Å; atoms in order): Si1–H10 1.47, 1.75, 2.62; O5–H10 3.31, 1.32, 0.98